Ring opening: 6 computed examples (gas phase, electronic energies; closed-shell steps only)

(barrier, reaction energy; kcal/mol)
- CC1CC2=C(C2)N=N1 → C=C1C/C1=N/N=C/C: 24.8 ± 0.6, -15.4 ± 0.6
- CC1C=CN=C(N(C)C)O1 → C/C=C\C=N/C(=O)N(C)C: 25.1 ± 0.7, -1.2 ± 0.7
- NOCN1CO1 → C=[N+]([O-])CON: 43.3 ± 0.4, -9.6 ± 0.4
- OCC1=C(PS)OO1 → O=C(CO)C(=O)PS: 13.2 ± 2.1, -85.1 ± 0.6
- CONC[C@H](Br)C[C@@H]1OP1 → CONCC(Br)C/C=[PH+]/[O-]: 44.3 ± 2.1, -7.3 ± 0.7
- CP(C)N1CCCO1 → CP(C)#[N+]CCC[O-]: 43.3 ± 2.1, +40.1 ± 2.1